Partners for CS(=O)CC=O: lowest calculated barriers found (gas phase, no zero-point energy; reactants and products apart; closed-shell steps only; ±0.03 eV)

| partner | products | barrier (eV) | reaction energy (eV) |
|---|---|---|---|
| vinyl alcohol | CS(=O)CC(O)CC=O | 0.58 | -1.19 |
| formonitrile oxide | CS(=O)CC1OC=NO1 | 0.64 | -1.57 |
| ethanol | CCOC(O)CS(C)=O | 1.34 | -0.63 |
| 1-methoxybutadiene | C=CC(COC)O/C=C/S(C)=O | 1.93 | -0.12 |
| 1,3-butadiene | C=CC(C)O[S+](C)/C=C/[O-] | 2.03 | +0.02 |
| hydrogen sulfide | CSCC=O.O=[SH2] | 3.35 | +0.73 |